Computed reactions and their energies (gas phase, no zero-point energy; reactants and products apart)

product, reaction energy (eV)

Start: C=CC=C.O=C=NCc1ccccc1
C=C[C@H]1C[C@@]2(CN=C=O)C=C[C@@H]1C=C2	0.17 ± 0.04  ([4+2] cycloaddition)
O=C=NC[C@]12C=CC=C[C@H]1CC=CC2	-0.41 ± 0.04  ([4+2] cycloaddition)


Start: C=C(/C=C/COC)OC
COCC1C=C(OC)C1	0.38 ± 0.02  (ring closure (ring of 4))
C=CCC(=C)OC.C=O	0.54 ± 0.02  (loss of formaldehyde)
C=C=CCCOC.C=O	1.28 ± 0.02  (loss of formaldehyde)
C=[O+][C-](C)/C=C/COC	1.77 ± 0.02  ([1,4] hydrogen shift)
C=C(OC)C(C)CC=O	-0.90 ± 0.02


Start: C#CCN=C=O.C1=CCC=C1
C#CCN1C(=O)[C@H]2C=C[C@@H]1C2	-0.69 ± 0.03  ([4+2] cycloaddition)
C#C/C=N\C(=O)C1CC=CC1	-0.43 ± 0.03  (addition)
C#CCNC(=O)C1C=CC=C1	-0.84 ± 0.03  (addition)


Start: CN1C(=C=N)C(F)=C2CN21
C=C1[N-]N(C)C(C#[NH+])=C1F	-1.62 ± 0.09  (ring opening)
C/N=C(C#[NH+])\C(F)=C1\C[N-]1	-0.30 ± 0.03  (ring opening)